Calculated reactions (gas phase, no zero-point energy; relative to separate molecules; closed-shell steps only)

C=P.CC(=O)CC=N
  C=C(CC=N)OPC   barrier 24.8 ± 0.6 kcal/mol  (addition)
  C=POC(C)CC=N   barrier 41.0 ± 0.6 kcal/mol  (addition)
  CPC(C=N)C(C)=O   barrier 59.0 ± 0.6 kcal/mol  (addition)

* * *

C1=CCC=C1.N=CC(F)F
  NC(C(F)F)C1C=CC=C1   barrier 22.3 ± 0.7 kcal/mol  (addition)
  FC(F)/C=N/C1C=CCC1   barrier 50.2 ± 0.7 kcal/mol  (addition)

* * *

C=C(C)[SiH2]C(O)C=N
  CC(=[SiH2])CN/C=C\O   barrier 56.1 ± 0.6 kcal/mol  ([3,3] sigmatropic shift)
  CC1(C)N=CC(O)[SiH2]1   barrier 62.2 ± 0.6 kcal/mol
  CC1(C)OC(C=N)[SiH2]1   barrier 67.7 ± 0.6 kcal/mol
  C=C(C)[SiH-]C(O)C=[NH2+]   barrier 68.0 ± 0.6 kcal/mol  ([1,4] hydrogen shift)
  C[C@H]1CO[C@H](C=N)[SiH2]1   barrier 74.0 ± 0.6 kcal/mol
  C=C(C)[SiH2]OC=C=N.[H][H]   barrier 83.3 ± 0.7 kcal/mol  (loss of hydrogen)
  C=C(C)[SiH2]C=O.C=N   barrier 110.7 ± 0.6 kcal/mol

* * *

CN/C=N/N.CO/N=C/CBr
  C/N=C\N(N)C(CBr)NOC   barrier 35.2 ± 0.8 kcal/mol  (addition)
  CN[C@H](C)N(N)[C@@H](CBr)N=O   barrier 78.3 ± 0.8 kcal/mol

* * *

CC(C)(C)C=N.O=[O+][O-]
  CC(C)(C)C1NOOO1   barrier 8.8 ± 0.6 kcal/mol  ([3+2] cycloaddition)
  CC(C)(C)C(=N)OOO   barrier 15.9 ± 2.1 kcal/mol  (addition)

* * *

O[C@H]1C(F)=C(Cl)[C@@H]1F
  O/C=C(F)/C(Cl)=C/F   barrier 24.8 ± 0.6 kcal/mol  (ring opening)
  O/C=C(F)\C(Cl)=C/F   barrier 48.6 ± 0.6 kcal/mol  (ring opening)
  OC1C=C(Cl)C1(F)F   barrier 62.7 ± 0.6 kcal/mol  ([1,3] shift of a group)
  O=CC(F)/C(Cl)=C/F   barrier 72.5 ± 0.6 kcal/mol
  F[C@H]1[C@@H](Cl)[C@]2(F)O[C@H]12   barrier 78.4 ± 0.6 kcal/mol
  F.OC1=C(F)C(Cl)=C1   barrier 80.3 ± 0.6 kcal/mol  (loss of hydrogen fluoride)
  O=C/C(F)=C(/Cl)CF   barrier 84.0 ± 0.6 kcal/mol

* * *

C=CBC(C)=O.CCC(C)(Cl)Br
  C=CB[C@](C)(O)CC[C@@](C)(Cl)Br   barrier 63.0 ± 0.9 kcal/mol  (addition)
  CC(=O)BCC[C@H](C)[C@](C)(Cl)Br   barrier 70.4 ± 0.8 kcal/mol  (addition)

* * *

C=CC(F)(C#CC)OCCl
  CC#C/C(F)=C\C.O=CCl   barrier 43.9 ± 0.7 kcal/mol
  CC#C/C(F)=C/C.O=CCl   barrier 45.2 ± 0.7 kcal/mol
  C=CC(F)=C=CC.O=CCl   barrier 46.1 ± 0.7 kcal/mol
  C=C=C1[C@H](C)[C@@]1(F)OCCl   barrier 54.6 ± 0.7 kcal/mol
  C=C=C=C(C=C)OCCl.F   barrier 57.3 ± 0.8 kcal/mol  (loss of hydrogen fluoride)
  C=C=C=C(F)C=C.OCCl   barrier 75.3 ± 0.7 kcal/mol

* * *

C=CC(=C)C.CSC=N
  CSC1CC=C(C)CN1   barrier 30.6 ± 0.6 kcal/mol  ([4+2] cycloaddition)
  C/C=C(/C)CCSC=N   barrier 58.2 ± 2.1 kcal/mol  (addition)

* * *

C=C(C)C=N.C=P(C)(C)C
  C=C(C)C1CP(C)(C)(C)N1   barrier 15.8 ± 0.7 kcal/mol  ([2+2] cycloaddition)
  C=C(C=N)CP(C)(C)(C)C   barrier 28.0 ± 0.7 kcal/mol  (addition)
  CP1(C)(C)CCC(C=N)C1   barrier 76.5 ± 0.7 kcal/mol

* * *

C#CCC=N.C=CC(=C)C
  C#CCC1CC(C)=CCN1   barrier 23.9 ± 0.7 kcal/mol  ([4+2] cycloaddition)
  CC1=CCC(CC=N)=CC1   barrier 27.8 ± 0.7 kcal/mol  ([4+2] cycloaddition)

* * *

CCC1=C2OCCC2(N)C1
  C=C(CC)C1=C(N)CCO1   barrier 31.0 ± 0.7 kcal/mol  (ring opening)
  CCC1=[C-][O+]2CCC2(N)C1   barrier 66.6 ± 2.1 kcal/mol  ([1,2] shift of a group)